Isomers, calculated energies in kJ/mol (gas phase, no zero-point energy; best shapes found)

C[C@H]1C(=O)O[C@H](F)C1(C)C < CC(C=O)C(C)(C)C(=O)F < CC1=COC(O)(F)C1(C)C < C/C(=C/O)C(C)(C)C(=O)F < C[C@H]1[C@@H](O)C[C@]1(C)C(=O)F
0, 56 ± 3, 75 ± 3, 88 ± 3, 102 ± 3

CC(=O)CN(C)S < CC(O)/C=[N+](/C)[S-] < C[C@H](O)[C@H]1SN1C < C/C(O)=C\N(C)S
0, 23 ± 2, 45 ± 2, 46 ± 2

CO[SiH2]C(C)CS < CO[C@H](C)[Si@H](C)S < CO[C@H](C)[Si@@H](C)S < COC(C)[SiH2]CS
0, 12 ± 2, 13 ± 2, 137 ± 2

C=CCCC(C)=C=O < C=CC(C)OC#CC < CC#COC1CCC1
0, 144 ± 1, 156 ± 1